Calculated relative energies of isomers, eV (gas phase, no zero-point energy; best shapes found; ±0.02 eV)

| isomer | energy |
|---|---|
| C=C1C=CC(C)=NN1 | 0.00 |
| C=C1CC=C(C)N=N1 | 0.81 |
| C=C1C=CC2(C)NN12 | 1.20 |
| C=C1C2CC(C)=NN12 | 1.54 |
| CC1=CCC2=[N+](C2)[N-]1 | 3.01 |
| CC1=NN=C2CC1C2 | 3.08 |
| CC1=CCC2=NN1C2 | 3.49 |